Lowest calculated barriers found (gas phase, electronic energies; reactants and products apart; machine-learned potential)

**C=CN(C)C.CC(=N)c1ccc(Cl)cc1**

| product | barrier (kcal/mol) | reaction energy (kcal/mol) | kind |
|---|---|---|---|
| C/C(=N/C(C)N(C)C)c1ccc(Cl)cc1 | 44.5 ± 1.1 | -15.4 ± 1.1 | addition |

**CC(=N)[N+](=O)[O-]**

| product | barrier (kcal/mol) | reaction energy (kcal/mol) | kind |
|---|---|---|---|
| CC#N.O=NO | 24.7 ± 0.4 | -0.5 ± 0.4 |  |
| CC(=N)ON=O | 43.4 ± 0.4 | -3.6 ± 0.4 | [1,2] shift of a group |
| C=C=N.O=NO | 47.9 ± 0.4 | +27.4 ± 0.4 |  |